Computed activation energies (electronic energies, gas phase; closed-shell steps only; from a machine-learned potential)

reactant: Clc1cc[c:2]([CH3:3])[cH:1]c1
product: ClC1=C[C@H:1]2[C@@H:2](C=C1)[CH2:3]2
bonds: broken C3-H4; formed C1-C3, C2-H4
barrier: 365 ± 9 kJ/mol

reactant: Cl[c:1]1ccc([CH3:2])cc1
product: Cl[CH:1]1C=CC(=[CH2:2])C=C1
bonds: broken C2-H3; formed C1-H3
barrier: 416 ± 2 kJ/mol

reactant: C[c:2]1[cH:1]cc(Cl)[cH:4][cH:3]1
product: C[C@:2]12[C@@H:1]3C=C(Cl)[C@H:4]1[C@@H:3]32
bonds: formed C1-C3, C2-C4
barrier: 420 ± 2 kJ/mol